Lowest calculated barriers found (gas phase, electronic energies; products apart; machine-learned potential)

Start: CCC1OCC1=C=O
* C=O.CCC=C=C=O, barrier 183 ± 1 kJ/mol; energy change 79 ± 1 kJ/mol
* C=C=C=O.CCC=O, barrier 196 ± 1 kJ/mol; energy change 66 ± 1 kJ/mol
* C=C.O=CC1=COC1, barrier 279 ± 1 kJ/mol; energy change 100 ± 1 kJ/mol
* CCC1OC=C1C=O, barrier 307 ± 1 kJ/mol; energy change -32 ± 1 kJ/mol

Start: CNSC(=O)C(C)C=O
* C[C@H]1C(=O)SN(C)[C@@H]1O, barrier 139 ± 3 kJ/mol; energy change -29 ± 3 kJ/mol
* C=N.CC(C=O)C(O)=S, barrier 245 ± 3 kJ/mol; energy change 71 ± 3 kJ/mol
* CNSC(=O)/C(C)=C\O, barrier 288 ± 3 kJ/mol; energy change -19 ± 3 kJ/mol
* CNSC(=O)/C(C)=C/O, barrier 293 ± 3 kJ/mol; energy change 10 ± 3 kJ/mol

Start: CC1C/C(=C(/N)Br)C=CN1
* Br.CC1CC(=C=N)C=CN1, barrier 136 ± 3 kJ/mol; energy change 110 ± 3 kJ/mol
* C/C=C/C(CC=N)=C(/N)Br, barrier 372 ± 3 kJ/mol; energy change 60 ± 3 kJ/mol